Easiest reactions found, calculated (electronic energies, gas phase; products apart; closed-shell steps only)

**C=CC(N)CBr**

| product | barrier (kcal/mol) | reaction energy (kcal/mol) |
|---|---|---|
| C=CC(Br)CN | 44.8 ± 0.4 | -0.5 ± 0.4 |
| Br.C=CC(=C)N | 56.3 ± 0.5 | 11.8 ± 0.4 |
| C=CC([NH3+])[CH-]Br | 68.9 ± 0.4 | 60.5 ± 0.5 |
| NC/C=C/CBr | 71.7 ± 2.0 | 0.5 ± 0.4 |
| C=[C-]C([NH3+])CBr | 74.5 ± 0.4 | 66.7 ± 0.4 |
| C[C@H]1N[C@H]1CBr | 76.0 ± 0.4 | 7.7 ± 0.4 |
| C[C@H]1N[C@@H]1CBr | 77.5 ± 0.4 | 7.3 ± 0.4 |
| C=CC=N.CBr | 80.4 ± 0.5 | 16.6 ± 0.4 |

**NCCOC(F)(F)F**

| product | barrier (kcal/mol) | reaction energy (kcal/mol) |
|---|---|---|
| C=CN.OC(F)(F)F | 64.1 ± 0.6 | 11.1 ± 0.6 |
| C=COC(F)(F)F.N | 70.8 ± 0.6 | 16.5 ± 0.6 |
| F.NC1COC1(F)F | 100.2 ± 0.6 | 19.6 ± 0.6 |
| C=N.COC(F)(F)F | 111.8 ± 0.6 | 24.4 ± 0.6 |

**CC#CCC(N)CC(=O)O**

| product | barrier (kcal/mol) | reaction energy (kcal/mol) |
|---|---|---|
| C=C=CC.N=CCC(=O)O | 55.5 ± 0.7 | 24.0 ± 0.7 |
| CC1=C=CC(N)CC1(O)O | 71.9 ± 0.7 | 36.7 ± 0.7 |
| CC#CCC(C)N.O=C=O | 77.0 ± 0.7 | -4.3 ± 0.7 |
| CC1=C=C[C@H](N)C[C@@H](O)O1 | 77.5 ± 0.7 | 35.1 ± 0.7 |
| C/C=C1\CC(CC(=O)O)N1 | 80.8 ± 0.7 | -5.2 ± 0.7 |
| CC1=CCC(CC(=O)O)N1 | 87.4 ± 0.8 | -27.3 ± 0.7 |